Loss of methylamine, calculated barrier and reaction energy (gas phase, electronic energies; products apart; closed-shell steps only; from a machine-learned potential)

barrier, reaction energy in kcal/mol
CCC(C)(CC)C(C)(C)ON>>CCC(C)(CC)C(C)=O.CN  71.5 ± 2.1  -29.2 ± 0.8
CCN(C=O)C(C)(N)NC>>CCN(C=O)C(C)=N.CN  48.0 ± 0.7  9.6 ± 0.7
C=C([C@@H](C)SN)[C@H](O)NC>>C=C(C=O)C(C)SN.CN  37.5 ± 0.7  10.2 ± 0.7
BN(C)C(C)NC>>BN(C)C=C.CN  72.0 ± 0.5  18.3 ± 0.5
CC1(C)CC(CN)CO1>>CC1(C)C=CCO1.CN  82.5 ± 2.1  24.8 ± 0.6